Addition, calculated (gas phase, electronic energies; relative to separate molecules; ±0.8 kcal/mol)

(reaction energy, barrier; kcal/mol)
- CSC(N)C=S.NB1C/C1=C\S → CSC(C=S)[NH2+][B-]1(N)C/C1=C\S: -15.3, 0.3
- C1=CNCCC1.C=CCCl → Cl/C=C\CC1CCCNC1: -20.4, 39.1
- CSC(N)C=S.NB1C/C1=C\S → CS[C@H](N)CS[C@@H](S)C1=CB1N: -28.5, 20.5
- C=C1C(=S)C1N.NC=C=C(N)F → NC(F)=C=CNC[C@H]1C(=S)[C@H]1N: -27.6, 35.7
- C/N=C(\C)C=N.C=C1CC1(C)Br → C=N[C@](C)(C=N)[C@@]1(C)C[C@]1(C)Br: -24.3, 36.7
- CC(P)=C=O.N[C@]12CN[C@H]1N2 → C/C(P)=C(/O)N1C[C@]2(N)N[C@H]12: -17.8, 24.6
- O=CB1CS1.OC1(P)C=CC1 → O[C@H](B1CS1)[C@H]1C=C[C@@]1(O)P: -22.4, 28.8
- C=CC/C=C\O.CN/C=C/CS → C/N=C/[C@H](CS)[C@@H](C)C/C=C\O: -27.2, 30.6
- C=C=C=NO.O=C(F)C(=O)F → C=C=C=NOC(O)(F)C(=O)F: -10.6, 37.8
- O=c1o[nH]nc1Cl.OCC(Cl)=C=S → O/C=C(\Cl)C(=S)C1(O)ONN=C1Cl: -19.4, 45.8